Easiest reactions found, calculated (electronic energies, gas phase; reactants and products apart; closed-shell steps only; from a machine-learned potential)

reaction, reaction energy, barrier (kcal/mol)
CSC(C)(CN)OC(C)=O>>CSC(C)(O)CNC(C)=O  -8.3 ± 0.7  40.1 ± 0.7
CSC(C)(CN)OC(C)=O>>CS[C@]1(C)CN[C@@](C)(O)O1  +1.6 ± 0.7  40.4 ± 0.7
CSC(C)(CN)OC(C)=O>>C=C=O.CSC(C)(O)CN  +31.5 ± 0.7  74.8 ± 0.7
CSC(C)(CN)OC(C)=O>>C=C(O)OC(C)(CN)SC  +29.2 ± 0.7  78.0 ± 0.7
CC/C(=C/F)CCN>>C=C(CC)CF.C=N  +23.4 ± 0.6  53.7 ± 0.6
CC/C(=C/F)CCN>>C=C/C(=C\F)CC.N  +12.1 ± 0.6  68.0 ± 0.6
CC/C(=C/F)CCN>>CCC1(C(N)F)CC1  -3.8 ± 0.6  78.4 ± 0.6
C[C@H]1C2=N[C@@]21NO>>[C-]#[N+]/C(=C/C)NO  -43.5 ± 0.5  0.9 ± 0.5
C[C@H]1C2=N[C@@]21NO>>CC([C]NO)C#N  -38.4 ± 0.5  10.2 ± 0.5
C[C@H]1C2=N[C@@]21NO>>CC=C=N[C]NO  -16.2 ± 0.5  23.1 ± 0.5
C/N=C1/OC1Cl.CC1=C(O)CC1>>CN[C@]1([C@]2(C)CCC2=O)O[C@@H]1Cl  -45.6 ± 0.8  19.7 ± 0.9
C/N=C1/OC1Cl.CC1=C(O)CC1>>CN[C@]1([C@]2(C)CC=C2O)O[C@H]1Cl  -24.6 ± 0.8  36.4 ± 0.8
C/N=C1/OC1Cl.CC1=C(O)CC1>>C/N=C1/OC1Cl.CCC(C)=C=O  -10.3 ± 0.8  50.6 ± 0.8
COCC1C=CNC=C1>>COC[C@H]1[C@@H]2C=NC[C@@H]21  +11.0 ± 0.6  72.0 ± 0.6
COCC1C=CNC=C1>>COC[C@H]1[C@H]2C=NC[C@H]21  +11.5 ± 0.6  72.0 ± 0.6
COCC1C=CNC=C1>>C1=C[C@H]2COC[C@H]2CN1  -12.1 ± 0.6  83.3 ± 2.1
COCC1C=CNC=C1>>C#C.COC/C=C\C=N  +59.5 ± 0.7  86.4 ± 0.7
CC(C)=C=S.CNC(O)C=S>>CN[C@H](O)[C@@H]1SC(C)(C)C1=S  -36.0 ± 0.8  22.2 ± 0.8
O[C@H]1CC=C[C@@H](Br)S1>>OC1CC=C[CH-][S+]1Br  +14.2 ± 0.6  28.1 ± 0.6
O[C@H]1CC=C[C@@H](Br)S1>>Br.OC1C=CC=CS1  +12.5 ± 0.6  56.9 ± 0.6
O[C@H]1CC=C[C@@H](Br)S1>>O=CC/C=C\C(S)Br  +13.1 ± 0.6  67.6 ± 0.6
O[C@H]1CC=C[C@@H](Br)S1>>Br[C@H]1S[C@@H]2CC[C@H]1O2  -5.4 ± 0.6  78.1 ± 0.6
O[C@H]1CC=C[C@@H](Br)S1>>Br[C@@H]1C[C@H]2C[C@H](O2)S1  +14.4 ± 0.6  79.0 ± 0.6
CC1CC=N1.CNC(=O)C=O>>CN[C@](O)(C=O)[C@H]1CC(C)=N1  -3.3 ± 0.8  44.9 ± 0.8
CC1CC=N1.CNC(=O)C=O>>CC(C)/N=C\N(C)C(=O)C=O  -20.6 ± 0.8  78.5 ± 0.8
O[C@]1(CS)C[C@@H](Cl)N1CCl>>Cl.OC1(CS)C=CN1CCl  +27.8 ± 0.7  41.0 ± 0.7
O[C@]1(CS)C[C@@H](Cl)N1CCl>>O=C(CS)CC(Cl)NCCl  -13.5 ± 0.7  45.8 ± 0.7
O[C@]1(CS)C[C@@H](Cl)N1CCl>>C=CCl.C=NC(=O)CS.Cl  +28.2 ± 0.7  55.0 ± 0.8
O[C@]1(CS)C[C@@H](Cl)N1CCl>>CC(Cl)N(CCl)C(=O)CS  -20.7 ± 0.7  80.0 ± 0.7
O[C@]1(CS)C[C@@H](Cl)N1CCl>>C=CCl.O/C(CS)=N/CCl  +15.5 ± 0.7  81.2 ± 0.7
CS/C(C)=N\CN>>C.CC(=S)/N=C/N  -0.4 ± 0.5  65.5 ± 0.5
CS/C(C)=N\CN>>C=NC(C)=S.CN  +24.7 ± 0.5  79.7 ± 0.5
N#Cc1ccc(C2C=CNC=C2)cc1>>N#Cc1ccc([C@H]2[C@H]3C=NC[C@H]32)cc1  +12.2 ± 1.0  72.5 ± 1.0
N#Cc1ccc(C2C=CNC=C2)cc1>>C#C.N#Cc1ccc(/C=C\C=N)cc1  +58.8 ± 1.0  86.8 ± 1.0
CS(=O)(=O)C1C=CNC=C1>>C=S1(=O)OC2CC1C=CN2  +42.0 ± 0.7  61.0 ± 0.8
CS(=O)(=O)C1C=CNC=C1>>CS(=O)(=O)[C@H]1[C@H]2C=NC[C@H]21  +20.6 ± 0.7  71.0 ± 0.8
CS(=O)(=O)C1C=CNC=C1>>CS(=O)(=O)C1=C[CH-][NH+]=CC1  +24.8 ± 0.7  84.3 ± 2.1